Isomers by computed energy, kcal/mol (gas phase, no zero-point energy; best shapes found)

Cl[C@H]1C[C@H]2C=C[C@@H]1C2  0.0
CC(Cl)C1=CC=CC1  0.1 ± 0.6
CC(Cl)C1C=CC=C1  2.1 ± 0.6

C=C(O)C(=N)/C=C/C  0.0
C=C(O)C(=N)C1CC1  8.0 ± 0.6
C=C(O)C(N)=C1CC1  25.9 ± 0.6
C=C([O-])C(=[NH2+])C1CC1  26.3 ± 0.6
CC1(O)N=C1C1CC1  30.7 ± 0.6

C=CC(C=C=O)(NC)OC  0.0
CN[C@]1(OC)C(=C=O)[C@@H]1C  12.5 ± 0.7
C=CC(C#CO)(NC)OC  33.0 ± 0.7

C#CC1CC(=O)C1=O  0.0
O=C1C=C=CC=C1O  1.3 ± 0.4
O=C1C=C=CCC1=O  2.3 ± 0.3
O=C1CC#CC=C1O  11.7 ± 0.4
O=C1CC=C=C=C1O  18.9 ± 0.3
O=CC1C=C=CC1=O  22.2 ± 0.3
O=C1C=CC2=CC12O  25.3 ± 0.4

CC1=CC(=O)C(O)CO1  0.0
CC1=CC(=O)C(CO)O1  0.2 ± 0.4
C/C=C1/OCC(O)C1=O  14.1 ± 0.4
CC#CC(=O)C(O)CO  34.4 ± 0.4
CC#CC(O)(C=O)CO  38.7 ± 0.4
CC#C/C(O)=C(\O)CO  44.3 ± 0.4
C=C=C=C(O)C(O)CO  53.6 ± 0.4

O=C1NON2CCC1C2  0.0
O=C=NOCN1CCC1  11.5 ± 0.6
O=C=NON1CCCC1  16.9 ± 0.6

CC1(F)CCNC1=O  0.0
CC(F)CCN=C=O  10.4 ± 0.6
CC1(F)CCN=C1O  11.7 ± 0.6

CC1(F)C=C(N)CO1  0.0
CC1=CC(N)(F)CO1  2.4 ± 0.6
C=C(N)C(F)C(C)=O  6.5 ± 0.6
C/C(F)=C/C(=N)CO  13.3 ± 0.6
C=C(F)/C=C(/N)CO  19.3 ± 0.6

C=N/C=C\N=N\O  0.0
C/N=C/C=N/N=O  5.2 ± 0.5
CN1C=CN1N=O  40.6 ± 0.5

C=C=N/C=C(\C)CO  0.0
CC1=NC1/C(C)=C/O  4.1 ± 0.6
C=C=NCC1(C)CO1  11.9 ± 0.6
CC#[N+][CH-]C1(C)CO1  30.4 ± 0.6